Computed reactions, easiest found (gas phase, electronic energies; products apart; ±0.6 kcal/mol)

**C[BH2-]C(C)(C#[O+])C#CC**
1. CBC(C)(C#CC)C=O; Ea = 7.7 kcal/mol, ΔE -26.7 kcal/mol  ([1,3] hydrogen shift)
2. BC(C)(C#CC)C(C)=O; Ea = 19.3 kcal/mol, ΔE -17.4 kcal/mol  ([1,3] shift of a group)
3. CBC(C)C#CC.[C-]#[O+]; Ea = 23.9 kcal/mol, ΔE -24.0 kcal/mol  (loss of carbon monoxide)
4. CBC(=O)C(C)=C=CC; Ea = 38.1 kcal/mol, ΔE -27.7 kcal/mol
5. BC.C=C=C1C(C)=C1O; Ea = 71.9 kcal/mol, ΔE 52.9 kcal/mol